Computed activation energies (gas phase, no zero-point energy; relative to separate molecules; closed-shell steps only)

reaction, barrier (kcal/mol)
O=C=NOC1COC1>>N#CO.O=C1COC1  40.2 ± 0.6
O=C=NOC1COC1>>C=CON=C=O.C=O  72.5 ± 0.6
CNCC(C)=S.ONC(=S)Cl>>CNCC(C)(S)S/C(Cl)=N\O  25.1 ± 0.8
CNCC(C)=S.ONC(=S)Cl>>CNCC(C)=[SH+].O/N=C(\[S-])Cl  30.9 ± 0.9
CNCC(C)=S.ONC(=S)Cl>>C=C(CNC)SSC(Cl)NO  35.2 ± 0.8
CNCC(C)=S.ONC(=S)Cl>>CNCC(C)(S)N(O)C(=S)Cl  37.2 ± 0.8
CC[C@@]1(C)OC[C@H](C)P1>>CC/C(C)=P\C(C)CO  59.1 ± 0.6
CC[C@@]1(C)OC[C@H](C)P1>>C=C(CC)PC(C)CO  69.1 ± 0.6
CC[C@@]1(C)OC[C@H](C)P1>>C=C(C)PC(C)(O)CC  78.7 ± 0.6
CC[C@@]1(C)OC[C@H](C)P1>>C.CCC1(C)OCC=P1  90.5 ± 2.1
CCC(=N)NC.CCSPC>>CCSPCC(N)(CC)NC  54.4 ± 0.8
C=C(C)NC(OCC)SC>>CCOC(N=C(C)C)SC  65.9 ± 0.7
C=C(C)NC(OCC)SC>>CCOC1NC(C)(C)CS1  66.2 ± 0.7
C=C(C)NC(OCC)SC>>C=C.C=C(C)NC(O)SC  75.5 ± 0.7
C=C(C)NC(OCC)SC>>CS[C@@H]1NC(C)(C)[C@H](C)O1  79.5 ± 0.7
C=C(C)NC(OCC)SC>>C=C([CH2-])[NH2+]C(OCC)SC  81.0 ± 0.7
O=C=C1NC1C(=O)F>>N=C1C=C(F)OC1=O  29.2 ± 0.6
O=C=C1NC1C(=O)F>>O=C(F)[C@@H]1[C@H]2C(=O)N12  54.9 ± 0.7
O=C=C1NC1C(=O)F>>F.O=C=C1NC1=C=O  72.1 ± 0.6